C=CCC(=O)Cl with 5 partners: lowest computed barriers found (gas phase, electronic energies; relative to the pair in contact; products in contact; ±0.6 kcal/mol)

| partner | products | barrier (kcal/mol) | reaction energy (kcal/mol) |
|---|---|---|---|
| acetate | C=CCC(=O)OC(C)=O.[Cl-] | 1.8 | -21.1 |
| cyanomethanide | C=C/C=C(/[O-])Cl.CC#N | 4.0 | -27.5 |
| nitronium | C=CCC#[O+].O=[N+]([O-])Cl | 5.2 | -1.2 |
| bromide | C=CCC(=O)Br.[Cl-] | 12.7 | 8.8 |
| methoxymethyl cation | C=CC/C(Cl)=[O+]/C.C=O | 21.0 | 2.3 |